Substituent effects on [R]C(N)(O)CC1CO1 (loss of ammonia), calculated (gas phase, no zero-point energy; lowest routes found)

R = 2-oxopropyl: CC(=O)C[C@@](N)(O)C[C@@H]1CO1 → CC(=O)CC(=O)CC1CO1.N

barrier, kcal/mol
N[C@@H](O)C[C@H]1CO1 → N.O=CCC1CO1: 40.0 ± 0.5
CC(=O)C[C@@](N)(O)C[C@@H]1CO1 → CC(=O)CC(=O)CC1CO1.N: 40.9 ± 0.8
N#C[C@@](N)(O)C[C@@H]1CO1 → N.N#CC(=O)CC1CO1: 41.0 ± 0.6
N[C@@](O)(C[C@H]1CO1)c1ccc(F)cc1 → N.O=C(CC1CO1)c1ccc(F)cc1: 41.2 ± 1.0
N[C@@](O)(C[C@H]1CO1)c1cccs1 → N.O=C(CC1CO1)c1cccs1: 41.6 ± 0.8